[3,3] sigmatropic shift, calculated (gas phase, electronic energies; closed-shell steps only)

barrier, reaction energy in kcal/mol
O=C=C1CC=C=CO1>>C#CC1CC(=O)C1=O  17.8 ± 0.3  -32.0 ± 0.3
C=CC(OC(=O)CCCl)N(C)C>>CN(C)/C=C/COC(=O)CCCl  23.8 ± 0.8  -2.4 ± 0.8
C[C@@H]1/C(=C/F)[C@]1(C)C=S>>C/C=C1/C(C)=CSC1F  26.2 ± 0.7  -40.6 ± 0.6
C=CC(OC(C)=O)SC>>CS/C=C/COC(C)=O  39.4 ± 0.6  -0.6 ± 0.6
C=CC(OC(C)=O)C(=C)C>>C=C/C=C(\C)COC(C)=O  41.9 ± 0.4  -3.8 ± 0.4
C#CC(C=C)OC(C)=O>>C#C/C=C/COC(C)=O  42.1 ± 0.4  -5.4 ± 0.4
C=CC(CC(=O)O)OC(C)=O>>CC(=O)OC/C=C/CC(=O)O  43.7 ± 0.5  +0.7 ± 0.4
C#CC(C=C)OC(=O)CC(C)=O>>C=CC=C=COC(=O)CC(C)=O  43.7 ± 0.5  -4.2 ± 0.5
C=CC(C#N)OC(C)=O>>CC(=O)OC/C=C/C#N  44.2 ± 0.6  -6.1 ± 0.6
C=CC(OC(=O)CCC(C)=O)c1ccco1>>CC(=O)CCC(=O)OC/C=C\c1ccco1  45.1 ± 0.7  -2.4 ± 0.7
C#CCC(=O)OC(C=C)CF>>C#CCC(=O)OC/C=C\CF  45.4 ± 0.8  +1.4 ± 0.8
C=CC(CN)OC(=O)CF>>NC/C=C\COC(=O)CF  47.0 ± 0.7  +1.4 ± 0.7
N/C=C1/CN=C(O)CN1>>C=C(O)N1CC(=N)C1N  52.5 ± 2.1  +24.5 ± 0.6
C=C(/C=C/CN)NC(C)=O>>C=C=CC(CN)OC(C)=N  61.1 ± 0.7  +31.4 ± 0.7
C=CC([SiH3])OC(=O)CC(C)C>>CC(C)CC(=O)OC/C=C/[SiH3]  66.8 ± 0.8  -4.1 ± 0.8